Calculated relative energies of isomers, eV (gas phase, electronic energies; best shapes found; machine-learned potential, ±0.03 eV)

| isomer | energy |
|---|---|
| [SH+]=C1OCCC1[BH2-]Cl | 0.00 |
| SC1CC[O+]=C1[BH2-]Cl | 0.12 |
| CC/[O+]=C(/[BH2-]Cl)C=S | 1.28 |

---

| isomer | energy |
|---|---|
| CCC(C)(CC)CC#N | 0.00 |
| [C-]#[N+]CC(C)(CC)CC | 0.96 |
| CCC(C)(CC)C1=NC1 | 1.69 |

---

| isomer | energy |
|---|---|
| C=C1CCOC1(C)N | 0.00 |
| C/C(N)=C1/CCOC1 | 0.16 |
| C=C(N)C(=C)CCO | 0.50 |
| NC1=C(CCO)CC1 | 0.72 |
| C=C(N)C1(C)CCO1 | 0.73 |

---

| isomer | energy |
|---|---|
| CC1(F)CC(ON)=NCO1 | 0.00 |
| CC(F)C/C(=N\C=O)ON | 0.26 |
| CC1(F)C=C(ON)NCO1 | 0.52 |
| C[C@@]1(F)C[C@]2(NCO1)NO2 | 0.58 |
| C/C(F)=C/C(=N\CO)ON | 1.09 |